[R]C=C=O with furan (addition): calculated barriers against R (gas phase, no zero-point energy; relative to separate molecules; lowest routes found; from a machine-learned potential, ±3 kJ/mol)

R = amino: NC=C=O.c1ccoc1 → NC#COC1C=COC1

barrier, reaction energy (kJ/mol)
chloro: 215, 135
allyl: 215, 126
amino: 204, 121
methoxycarbonyl: 222, 157
dimethylphosphino: 212, 131